[1,2] shift of a group: 7 computed examples (gas phase, no zero-point energy; closed-shell steps only)

(barrier; kcal/mol)
CCB(O)C(=N)N=O>>CCB(O)[N+]([O-])=C=N  34.8 ± 2.1
NCCSCF>>[CH2-][S+](F)CCN  66.3 ± 0.4
CC1=C(N)N(O)SC(Cl)=C1>>CC1=C[C-](Cl)[S+]=NC1(N)O  17.5 ± 0.7
CCPN(C)ONC>>CC[PH](=NC)ONC  47.4 ± 2.1
COC1CCCON1>>COC1CCC[NH+]1[O-]  58.8 ± 2.1
C=C(C)NC(F)(CC=O)N=S>>C=C(C)N/C(CC=O)=[N+](\F)[S-]  43.9 ± 2.1
FCC#COCCl>>C=C(F)[C]OCCl  73.8 ± 0.6